Calculated reaction path (electronic energies, gas phase; ±0.5 kcal/mol)

CP(C)/C(O)=C\N → C[PH](C)=C(O)C=N ([1,4] hydrogen shift)

Start (Å)
C -1.940 -0.395 0.560
P -0.131 -0.320 0.870
C 0.308 -2.058 0.455
C 0.425 0.517 -0.636
O 0.079 0.023 -1.895
C 1.071 1.695 -0.604
N 1.312 2.471 0.526
H -2.401 -1.065 1.286
H -2.366 0.597 0.691
H -2.158 -0.747 -0.447
H -0.146 -2.396 -0.479
H -0.050 -2.709 1.253
H 1.390 -2.162 0.395
H 0.358 -0.894 -1.945
H 1.363 2.145 -1.545
H 1.187 1.973 1.396
H 2.190 2.962 0.500

Saddle point (Å), 40.7 kcal/mol above the start
C -1.887 -0.141 0.738
P -0.095 -0.274 0.499
C 0.243 -2.054 0.568
C 0.490 0.443 -0.961
O 0.299 -0.044 -2.259
C 1.101 1.662 -0.692
N 1.099 2.180 0.535
H -2.184 -0.570 1.694
H -2.151 0.915 0.721
H -2.414 -0.652 -0.067
H -0.216 -2.542 -0.291
H -0.168 -2.483 1.481
H 1.317 -2.221 0.543
H 1.065 -0.567 -2.502
H 1.589 2.174 -1.520
H 0.628 0.890 1.233
H 1.771 2.923 0.662

Product (Å), 28.1 kcal/mol from the start
C -1.623 0.148 0.976
P 0.049 -0.349 0.517
C 0.020 -2.140 0.356
C 0.735 0.322 -0.894
O 0.879 -0.448 -2.061
C 0.913 1.716 -0.848
N 0.593 2.371 0.235
H -1.877 -0.242 1.962
H -1.641 1.235 0.989
H -2.325 -0.227 0.234
H -0.511 -2.393 -0.560
H -0.484 -2.589 1.209
H 1.035 -2.522 0.288
H 1.791 -0.732 -2.118
H 1.333 2.194 -1.737
H 0.779 -0.061 1.677
H 0.826 3.352 0.153

Bond lengths, start to saddle to product (Å; atoms in order): N7–H16 1.01, 1.54, 2.83; P2–H16 2.70, 1.55, 1.40